[1,3] hydrogen shift, calculated (electronic energies, gas phase; closed-shell steps only; ±0.6 kcal/mol)

(barrier, reaction energy; kcal/mol)
NNC1=C=CC1=C=O | N/N=C1/C=CC1=C=O | 32 | -59
CC1=CN(/N=C/O)CN1 | CC1=CN(NC=O)CN1 | 36 | -11
CN(O)C(N)=O | C[NH+](O)C(=N)[O-] | 47 | +20
C=CCOC(=O)CC(N)=O | C=CCOC(=O)/C=C(\N)O | 57 | +11
COC(C)=C=C(N)[SiH3] | CO/C(C)=C/C(=N)[SiH3] | 58 | -12
C=CC(=C)O | C=CC(C)=O | 58 | -10
C/C=C1/NSC(=S)[SiH2]1 | CCC1=NSC(=S)[SiH2]1 | 59 | -10
C=CCOC(=O)C[N+](=O)[O-] | C=CCOC(=O)/C=[N+](/[O-])O | 60 | +5
C=CC(C)OC(=O)C[N+](=O)[O-] | C=CC(C)OC(=O)/C=[N+](\[O-])O | 61 | +11
CC(C)(Br)C(C(=S)Br)N(O)P | CC(C)(Br)/C(=C(\S)Br)N(O)P | 61 | +5
CC1CCN(C)C=C1O | CC1CCN(C)CC1=O | 61 | -9
C=C(/C=C/C(C)(C)C)C(C)=O | C=C(O)C(=C)/C=C/C(C)(C)C | 67 | +11
C=CC(=C)C(C)=O | C=CC(=C)C(=C)O | 68 | +12
CC#CC(F)C=O | CC#C/C(F)=C\O | 70 | +2
C=CCOC(=O)CS | C=CCO/C(O)=C\S | 70 | +27
C=CC(Cl)OC(=O)CB(O)O | C=CC(Cl)O/C(O)=C\B(O)O | 71 | +17
C=CCOC(=O)CC(F)F | C=CCO/C(O)=C/C(F)F | 73 | +24
C=CC(C)OC(C)=O | C=CC(C)OC(=C)O | 74 | +27
C=CC(CO)OC(=O)CN | C=CC(CO)O/C(O)=C\N | 75 | +25
C=C(/C=C/NC(C)=O)C(F)F | C=C(C/C=N/C(C)=O)C(F)F | 75 | +10
C=CC(=C)CF | C=C/C(C)=C\F | 75 | -3
C=CC(CC#N)OC(=O)CC(F)F | C=CC(CC#N)O/C(O)=C/C(F)F | 76 | +26
C=CC(=C)N | C=C=C(C)N | 77 | +16
C=C/C=C\C(=O)OC | C=CC=C=C(O)OC | 77 | +43
C=CC(S)OC(=O)CCC | C=CC(S)O/C(O)=C\CC | 77 | +28